Calculated barriers (electronic energies, gas phase; relative to separate molecules)

**FC1=C2CC12Cl.O=C1CONO1**

| product | barrier (kcal/mol) |
|---|---|
| O=C1CON(C2CC(Cl)=C2F)O1 | 10.7 ± 0.9 |
| O[C@@]1([C@@]2(F)C3=C[C@]32Cl)CONO1 | 36.2 ± 0.8 |

**CC#CC1=CC1OC**

| product | barrier (kcal/mol) |
|---|---|
| C=O.CC#CC1=CC1 | 45.7 ± 0.3 |
| CC=C=C1[C@H]2CO[C@@H]12 | 69.5 ± 2.0 |
| COC(C)=C=C1C=C1 | 69.5 ± 0.4 |
| C=C=C=C1CC1OC | 72.9 ± 0.3 |

**C#CCCCC.COC/C=C/N**

| product | barrier (kcal/mol) |
|---|---|
| C=C(CCCC)C(N)/C=C\OC | 38.9 ± 0.8 |